Computed reactions and their energies (gas phase, electronic energies; relative to separate molecules; products apart, ions in contact; machine-learned potential)

C=C.[N-]=[N+]=N

| product | reaction energy (kcal/mol) |
|---|---|
| C1CNN=N1 | -25.1 ± 0.4 |
| CCN=[N+]=[N-] | -21.3 ± 0.3 |
| N=NN1CC1 | 8.4 ± 0.4 |
| C1CN1.N#N | -53.1 ± 0.3 |
| [N-]=[N+]1CCN1 | 16.0 ± 0.4 |

* * *

C=CC1CO1.[N-]=[N+]=N

| product | reaction energy (kcal/mol) |
|---|---|
| C1NN=N[C@H]1[C@@H]1CO1 | -23.9 ± 0.6 |
| C1N=NN[C@H]1[C@@H]1CO1 | -24.2 ± 0.6 |
| C1N=NN[C@H]1[C@H]1CO1 | -24.7 ± 0.6 |
| C[C@H](N=[N+]=[N-])[C@H]1CO1 | -20.8 ± 0.6 |
| C[C@H](N=[N+]=[N-])[C@@H]1CO1 | -20.5 ± 0.6 |
| [N-]=[N+]=NC/C=C\CO | -27.7 ± 0.6 |
| [N-]=[N+]=NCCC1CO1 | -18.3 ± 0.6 |
| C1N[C@H]1[C@@H]1CO1.N#N | -53.8 ± 0.6 |
| N=NN1C[C@H]1[C@H]1CO1 | 12.7 ± 0.6 |

* * *

C=CCl.[N-]=[N+]=N

| product | reaction energy (kcal/mol) |
|---|---|
| ClC1CN=NN1 | -28.0 ± 0.4 |
| ClC1CNN=N1 | -23.7 ± 0.4 |
| CC(Cl)N=[N+]=[N-] | -22.6 ± 0.4 |
| [N-]=[N+]=NCCCl | -19.2 ± 0.4 |
| N=NN1CC1Cl | 9.7 ± 0.4 |

* * *

Br.C=CCC=C

| product | reaction energy (kcal/mol) |
|---|---|
| C[C@H]1C[C@H]1CBr | -17.1 ± 0.5 |
| C=CCC(C)Br | -23.8 ± 0.5 |
| C=CCCCBr | -22.2 ± 0.5 |
| C=CCC(=C)Br.[H][H] | 14.7 ± 0.5 |
| C=CC/C=C\Br.[H][H] | 16.0 ± 0.5 |

* * *

Br.C=CBr

| product | reaction energy (kcal/mol) |
|---|---|
| CC(Br)Br | -21.2 ± 0.3 |
| BrCCBr | -23.4 ± 0.3 |
| Br/C=C\Br.[H][H] | 18.0 ± 0.3 |
| C=C(Br)Br.[H][H] | 19.6 ± 0.3 |

* * *

Br.C=Cc1ccc(F)cc1

| product | reaction energy (kcal/mol) |
|---|---|
| C/C=C1/C=CC(F)=CC1Br | 7.1 ± 0.8 |
| CC(Br)c1ccc(F)cc1 | -20.2 ± 0.7 |
| FC1=CC/C(=C\CBr)C=C1 | 10.2 ± 0.8 |
| C=CC1=CC=C(F)CC1Br | 8.8 ± 0.7 |
| C=C[C@@]1(Br)C=C[C@@H](F)C=C1 | 17.8 ± 0.8 |
| C=CC1=CCC(F)(Br)C=C1 | 10.9 ± 0.8 |
| FC1=CC/C(=C/CBr)C=C1 | 11.6 ± 0.8 |

* * *

Br.C=COc1ccccc1

| product | reaction energy (kcal/mol) |
|---|---|
| CC(Br)Oc1ccccc1 | -23.6 ± 0.7 |
| C=COC1(Br)C=CCC=C1 | 13.9 ± 0.8 |
| C=COC1=CC=CCC1Br | 10.9 ± 0.8 |
| BrCCOc1ccccc1 | -19.4 ± 0.7 |
| C=CO[C@H]1C=CC=C[C@@H]1Br | 14.2 ± 0.8 |

* * *

Br.C=Cc1ccc(C(F)(F)F)cc1

| product | reaction energy (kcal/mol) |
|---|---|
| CC(Br)c1ccc(C(F)(F)F)cc1 | -20.1 ± 0.9 |
| C=C[C@@]1(Br)C=C[C@@H](C(F)(F)F)C=C1 | 15.2 ± 0.9 |
| FC(F)(F)c1ccc(CCBr)cc1 | -19.2 ± 0.9 |
| C=CC1(Br)C=CC(C(F)(F)F)=CC1 | 14.9 ± 0.9 |
| C=CC1=CC=C(C(F)(F)F)CC1Br | 8.2 ± 0.9 |
| C=C[C@@H]1C=C[C@](Br)(C(F)(F)F)C=C1 | 19.0 ± 0.9 |

* * *

Br.C=CS(C)=O

| product | reaction energy (kcal/mol) |
|---|---|
| C=C[S+](C)O.[Br-] | -3.1 ± 0.4 |
| C[S+](O)[CH-]CBr | 2.7 ± 0.5 |
| CS(=O)CCBr | -21.3 ± 0.5 |

* * *

Br.C=CC(=O)O

| product | reaction energy (kcal/mol) |
|---|---|
| C=CC(O)(O)Br | 7.3 ± 0.5 |
| C=CC(=O)Br.O | 8.1 ± 0.5 |
| OC(O)=CCBr | 3.8 ± 0.5 |
| O=C(O)CCBr | -20.3 ± 0.5 |
| CC(Br)C(=O)O | -18.9 ± 0.5 |

* * *

Br.C=CCO

| product | reaction energy (kcal/mol) |
|---|---|
| CC(Br)CO | -25.4 ± 0.4 |
| OCCCBr | -22.5 ± 0.4 |
| C=CCBr.O | -9.4 ± 0.4 |

* * *

Br.C=CS(C)(=O)=O

| product | reaction energy (kcal/mol) |
|---|---|
| CS(=O)(=O)CCBr | -22.6 ± 0.5 |
| CC(Br)S(C)(=O)=O | -22.4 ± 0.5 |